Calculated start, saddle point and product (electronic energies, gas phase; from a machine-learned potential, ±0.03 eV)

CN1NC(Cl)(Cl)C1(C)N → CN1N=C(Cl)C1(C)N.Cl (loss of hydrogen chloride)

18
reactant, positions in Å
C -0.33 0.15 -2.03
N -0.30 0.76 -0.71
N -1.60 0.61 -0.02
C -0.90 0.42 1.23
Cl -1.64 -0.75 2.32
Cl -0.65 1.94 2.14
C 0.36 0.00 0.41
C 0.45 -1.50 0.21
N 1.61 0.50 0.87
H -0.89 0.79 -2.70
H -0.78 -0.85 -2.03
H 0.70 0.09 -2.40
H -2.11 1.48 -0.04
H 0.76 -1.97 1.14
H -0.51 -1.91 -0.09
H 1.19 -1.72 -0.56
H 1.64 1.51 0.81
H 2.38 0.11 0.35

18
transition state, 1.35 eV above the reactant
C -0.50 0.12 -2.04
N -0.25 0.67 -0.71
N -1.43 0.68 0.09
C -0.95 0.01 1.09
Cl -1.57 -0.27 2.59
Cl -0.54 2.84 1.77
C 0.39 -0.23 0.40
C 0.69 -1.65 -0.02
N 1.43 0.37 1.13
H -1.06 0.86 -2.61
H -1.06 -0.82 -2.03
H 0.46 -0.03 -2.51
H -2.10 1.44 0.12
H 0.97 -2.22 0.86
H -0.15 -2.12 -0.51
H 1.54 -1.64 -0.71
H 1.18 1.33 1.39
H 2.31 0.33 0.63

18
product, 0.14 eV relative to the reactant
C -0.18 0.60 -1.72
N 0.19 0.77 -0.32
N -0.98 0.95 0.53
C -0.61 0.00 1.31
Cl -1.26 -0.45 2.81
Cl -3.32 2.98 -0.27
C 0.59 -0.45 0.52
C 0.43 -1.79 -0.15
N 1.84 -0.36 1.19
H -0.56 1.55 -2.08
H -0.96 -0.16 -1.88
H 0.71 0.34 -2.28
H -2.38 2.18 0.14
H 0.55 -2.57 0.59
H -0.54 -1.90 -0.62
H 1.20 -1.92 -0.92
H 2.04 0.59 1.47
H 2.60 -0.69 0.60

Changing bonds at start, saddle and product (Å; atoms numbered as listed): N3-H13 1.01, 1.02, 1.91; C4-Cl6 1.79, 2.94, 4.33; Cl6-H13 2.66, 2.67, 1.30